Isomers by computed energy, kcal/mol (electronic energies, gas phase; best shapes found; machine-learned potential)

isomer,energy
C=CC[C@@H]1C(=O)[C@H]1C,0.0
C=CC[C@@H]1C(=O)[C@@H]1C,0.8 ± 0.3
CC1=C[C@@]12OC[C@H]2C,20.4 ± 0.3
C=CCOC1=CC1C,31.6 ± 0.3

---

isomer,energy
C=C(Cl)C(=S)C1COC(N)=N1,0.0
NC1(CC(Cl)=C=S)N=CCO1,17.2 ± 0.8
N/C(CC(Cl)=C=S)=N/CC=O,20.4 ± 0.8
N=CCOC(=N)CC(Cl)=C=S,28.0 ± 0.8
N=C(CC(Cl)=C=S)/N=C\CO,29.9 ± 0.8

---

isomer,energy
CC(=N)/C=C(/C)C(C)CS,0.0
CC(N)=C=C(C)C(C)CS,15.4 ± 0.7
CC(=[NH2+])/C=C(\C)C(C)C[S-],35.9 ± 0.8

---

isomer,energy
C=C(CF)SCC1=NC1C,0.0
C=C1C(C)N1CC(=S)CF,5.8 ± 0.7
C=C(CF)SCC#[N+][CH-]C,12.6 ± 0.7